Ring closure (ring of 6): 7 computed examples (gas phase, no zero-point energy; ±0.5 kcal/mol)

(barrier, reaction energy; kcal/mol)
C=C=C=C(C)C1=CCCC1O>>CC1=C2[C@H](CC#C1)CC[C@H]2O  48  21
C=C/C=C/C(=[NH2+])OC(C)=O>>C=CC1C=C(N)OC(C)=[O+]1  29  26
C#CC(Cl)=C=C=S>>ClC1=C=CSC#C1  32  27
C=C=C=C(C)C1=CCCC1O>>CC1=C2[C@H](CC#C1)CC[C@@H]2O  50  23
C=C/N=C(/Cl)N=O>>ClC1=NOCC=N1  13  -23
C/C=C(N)/C=C(/Cl)C(=O)S>>CC1OC(S)=C(Cl)C=C1N  27  3
C/C=N/C#CC(=O)OC#N>>CC1N=C=C=C(OC#N)O1  55  49